Calculated reactions, lowest barriers found (electronic energies, gas phase; products apart; closed-shell steps only)

product, barrier, reaction energy (eV)

From CC/C=C/C#CCO
CCCC=C=C=CO	3.06 ± 0.01	0.25 ± 0.01  ([1,5] hydrogen shift)
CCCC=C=C1CO1	3.40 ± 0.01	1.04 ± 0.01
CC/C=C/C=C1\CO1	3.43 ± 0.01	0.21 ± 0.01
C=C=C=C=CCC.O	3.46 ± 0.01	1.18 ± 0.02  (loss of water)
C=C=C=CC(O)CC	3.56 ± 0.02	0.30 ± 0.01  ([1,5] shift of a group)


From C[C@@H]1S[C@@](C)(F)ON[C@H]1N
C=C1ON[C@@H](N)[C@H](C)S1.F	1.84 ± 0.03	0.87 ± 0.03  (loss of hydrogen fluoride)
CC(=O)F.CC([S-])C(N)=[NH2+]	2.27 ± 0.03	-0.98 ± 0.03
C[C@H]1C=NO[C@](C)(F)S1.N	2.39 ± 0.03	0.55 ± 0.03  (loss of ammonia)
C[C@@H](C=N)S[C@@](C)(F)ON	2.57 ± 0.03	0.66 ± 0.03
CC1SC(C)(F)[NH+]([O-])C1N	2.68 ± 0.09	0.51 ± 0.03  ([1,2] shift of a group)
C[C@H](S[C@](C)(O)F)C(=N)N	2.93 ± 0.09	-1.77 ± 0.03
CC1=CNOC(C)(F)S1.N	3.24 ± 0.03	0.66 ± 0.03  (loss of ammonia)


From CC1=C[C@@H]2C[C@@]1(C)O[C@H]2C
CC1=C(C)CC=C1.CC=O	1.40 ± 0.02	0.56 ± 0.02  (retro-[4+2] cycloaddition)
C=C1C[C@@H](/C=C/C)[C@H](C)O1	3.99 ± 0.02	0.28 ± 0.02
C=C1O[C@@H](C)[C@@H](C)C=C1C	4.40 ± 0.02	0.02 ± 0.02
C=C=C[C@@H]1C[C@@H](C)O[C@H]1C	4.58 ± 0.02	1.00 ± 0.02